Computed reactant, transition state and product (electronic energies, gas phase; machine-learned potential, ±2 kJ/mol)

OC/N=C(/Br)NP → C=N/C(Br)=N/P.O (loss of water)

Start (Å)
O -0.249 0.810 1.780
C -1.126 1.279 0.760
N -1.598 0.251 -0.145
C -0.720 -0.438 -0.741
Br -1.335 -1.687 -2.043
N 0.636 -0.413 -0.557
P 1.826 -1.249 -1.484
H -0.749 0.211 2.339
H -1.996 1.751 1.209
H -0.554 2.028 0.210
H 0.882 0.027 0.321
H 2.866 -0.329 -1.226
H 2.288 -2.156 -0.499

Saddle point (Å), 119 kJ/mol above the start
O 0.154 1.009 1.537
C -1.231 1.293 0.493
N -1.647 0.137 -0.061
C -0.689 -0.496 -0.723
Br -1.306 -1.819 -1.961
N 0.585 -0.336 -0.510
P 1.812 -1.131 -1.433
H -0.152 0.379 2.201
H -1.911 1.748 1.201
H -0.681 1.994 -0.132
H 0.597 0.413 0.745
H 2.876 -0.696 -0.611
H 1.766 -2.410 -0.823

Product (Å), +33 kJ/mol from the start
O 0.878 1.655 1.572
C -1.745 1.180 0.163
N -1.764 -0.089 0.057
C -0.722 -0.676 -0.657
Br -1.404 -1.798 -2.056
N 0.496 -0.558 -0.376
P 1.777 -1.287 -1.273
H 1.272 1.418 2.413
H -2.511 1.654 0.764
H -0.996 1.805 -0.317
H 0.884 0.841 1.051
H 2.652 -1.425 -0.176
H 1.352 -2.636 -1.239

Changing bonds at start, saddle and product (Å; atoms numbered as listed): O1-C2 1.42, 1.76, 3.02; N6-H11 1.01, 1.46, 2.04; O1-H11 2.00, 1.09, 0.97